Isomers by computed energy, kcal/mol (gas phase, electronic energies; best shapes found; ±0.5 kcal/mol)

isomer,energy
CC1CN=C(Br)SC1,0.0
C=CCN(C)C(=S)Br,19.0
C=CCS/C(Br)=N/C,20.5
C=CCS/C(Br)=N\C,25.6
C=C[CH-]/[N+](C)=C(\S)Br,59.1

isomer,energy
CC(=O)C1(F)CS1,0.0
CC1(F)OCC1=S,14.6
CC1(C(F)=S)CO1,20.1
CC(=S)C1(F)CO1,21.4
C=C1OCC1(F)S,25.1
C[C@]12OC[C@@]1(F)S2,27.7
CC1(S)OC=C1F,34.2

isomer,energy
CCCC(CO)c1ccco1,0.0
CCC/C(CO)=C1/C=CCO1,13.4
CCC[C@H]1CO[C@]12CC=CO2,18.0
CCC[C@H]1CO[C@@H]2CC=C1O2,36.1

isomer,energy
C[C@H]1[C@H]([SiH2]N)CCC[C@H]1C,0.0
C[C@H]1[C@H]([SiH3])CCC[C@]1(C)N,25.0
CCC[C@@H]([SiH3])[C@H](C)C(C)=N,39.8
C=CC[C@@H]([SiH3])[C@H](C)[C@@H](C)N,49.7